Easiest reactions found, calculated (gas phase, electronic energies; reactants and products apart)

Reactions of CCC(C)(N)B(C)O

| product | barrier (kcal/mol) | reaction energy (kcal/mol) |
|---|---|---|
| C/C=C(/C)N.CBO | 47.0 ± 0.6 | +23.2 ± 0.6 |
| C=C(N)CC.CBO | 51.3 ± 0.6 | +24.4 ± 0.6 |
| CCC1([NH3+])C[B-]1(C)O | 65.6 ± 0.6 | +42.6 ± 0.6 |
| CC1[B-](C)(O)C1(C)[NH3+] | 66.2 ± 0.6 | +43.9 ± 0.6 |
| C.CCC(=N)B(C)O | 70.4 ± 2.1 | +12.8 ± 0.6 |
| CB(O)C(C)=N.CC | 102.9 ± 0.6 | +11.1 ± 0.6 |

---

Reactions of C=COC(C)C1(CC)CC1

| product | barrier (kcal/mol) | reaction energy (kcal/mol) |
|---|---|---|
| C=CC1(CC)CC1.CC=O | 47.2 ± 0.5 | +7.8 ± 0.4 |
| C=COC(C)=C(CC)CC | 85.8 ± 2.1 | -7.3 ± 0.4 |
| C[C@@H]1O[C@H](C)C2(CC2)[C@H]1C | 89.8 ± 0.5 | -19.3 ± 0.4 |
| C=C.CC=C1CC1.CC=O | 98.6 ± 0.4 | +44.2 ± 0.4 |

---

Reactions of O=CO.OCc1ccncc1

| product | barrier (kcal/mol) | reaction energy (kcal/mol) |
|---|---|---|
| O.O=COCc1ccncc1 | 43.1 ± 0.8 | -2.9 ± 0.8 |
| O=COC1(CO)C=CN=CC1 | 44.8 ± 0.8 | +18.4 ± 0.8 |
| O=C(O)C1C=C(CO)CC=N1 | 55.5 ± 0.8 | +4.6 ± 0.8 |

---

Reactions of C=P(C)(C)C.CO

| product | barrier (kcal/mol) | reaction energy (kcal/mol) |
|---|---|---|
| COP(C)(C)(C)C | 2.8 ± 0.5 | -21.6 ± 0.5 |
| CP(C)(C)(C)CO | 39.9 ± 0.5 | +1.8 ± 0.5 |
| C.C=P(C)(C)OC | 56.9 ± 0.5 | -22.1 ± 0.5 |
| CCP(C)(C)(C)O | 64.5 ± 0.5 | -32.2 ± 0.5 |